[R]COC(C)=O with cyanomethanide (addition): calculated barriers against R (gas phase, electronic energies; relative to the pair in contact; lowest routes found; ±0.7 kcal/mol)

R = formyl: CC(=O)OCC=O.[CH2-]C#N → CC([O-])(CC#N)OCC=O

| R | barrier (kcal/mol) | reaction energy (kcal/mol) |
|---|---|---|
| formyl | 7.0 | -15.2 |
| cyano | 3.5 | -15.3 |
| ethyl | 5.8 | -8.4 |
| isopropenyl | 4.7 | -11.3 |
| H | 5.5 | -9.2 |